Addition, calculated barrier and reaction energy (electronic energies, gas phase; relative to separate molecules)

(barrier, reaction energy; kcal/mol)
C=[N+](C)[O-].OB(O)C1=CCC1 | C=[N+](C)O[B-](O)(O)C1=CCC1 | 2.7 ± 0.8 | -2.5 ± 0.8
CN(C)C1=CCC1.O=CO | CN(C)C1=CCC1C(O)O | 22.9 ± 0.7 | -5.0 ± 0.7
C=CO.O=C(O)C1=CCC1 | C=COC(O)(O)C1=CCC1 | 35.6 ± 0.4 | 4.9 ± 0.4
Oc1ccccc1.SC1=CCC1 | O[C@@]1([C@H]2CCC2=S)C=CC=CC1 | 38.4 ± 0.8 | 3.0 ± 0.8
BrC1=CCC1.C=[N+](C)[O-] | CN(O)CC1CC=C1Br | 41.6 ± 0.6 | -22.4 ± 0.7
FC(F)(F)C1=CCC1.O=CO | OC(O)C1CC=C1C(F)(F)F | 45.1 ± 0.8 | -2.8 ± 0.8